Computed reactions and their energies (gas phase, electronic energies; reactants and products apart; closed-shell steps only)

reaction, reaction energy (kcal/mol)
CCC(C)(CO)C(C)(C)OC>>C=C(C)C(C)(CC)CO.CO  +17 ± 1
CCC(C)(CO)C(C)(C)OC>>C=O.CCC(C)C(C)(C)OC  +19 ± 1
CCC(C)(CO)C(C)(C)OC>>CCCC(C)(O)C(C)(C)OC  -3 ± 1
C=C=C(F)CC.CC(=O)CO>>C=C(/C(F)=C/C)C(C)(O)CO  -26 ± 1
C=C=C(F)CC.CC(=O)CO>>C=CC(F)(CC)OC(=C)CO  -21 ± 1
C=C=C(F)CC.CC(=O)CO>>C=C(CO)OC/C=C(\F)CC  -17 ± 1
C=C=C(F)CC.CC(=O)CO>>C=C(OCC(C)=O)C(F)CC  -30 ± 1
CCC(F)(CCBr)NO>>CC/C(CCBr)=N/O.F  +3 ± 1
CCC(F)(CCBr)NO>>CC/C(CCBr)=N\O.F  +3 ± 1
CCC(F)(CCBr)NO>>Br.C=CC(F)(CC)NO  +24 ± 1
CCC(F)(CCBr)NO>>C/C=C(/CCBr)NO.F  +19 ± 1
CCC(F)(CCBr)NO>>C/C=C(\F)CCBr.NO  +25 ± 1
CCC(F)(CCBr)NO>>CC/C(F)=N/O.CCBr  +13 ± 1
FC1SNCC1=S>>F/C=C(\[S-])C[NH+]=S  +36 ± 2
FC1SNCC1=S>>F/C=C1\CNSS1  -2 ± 1
FC1SNCC1=S>>F[C@H]1SN[C@@H]2S[C@H]12  -1 ± 1
FC1SNCC1=S>>FC1SNC=C1S  -4 ± 1
FC1SNCC1=S>>F[C@H]1SN2C[C@@]12S  +27 ± 1
FC1SNCC1=S>>F[C@H]1SN2C[C@]12S  +28 ± 1
FC1SNCC1=S>>N=CC(=S)C(F)S  +3 ± 1
FC1SNCC1=S>>F[C@H]1[S+]=NC[C@H]1[S-]  +37 ± 2
FC1SNCC1=S>>F[C-]1[S+]2NCC12S  +60 ± 1
F/C=C1\NC12CCCO2>>OCCCC1=NC/1=C\F  +16 ± 1
C=N[C@H](C)[C@H](C)NC>>C/C=N/C.C/C=N/C  +13 ± 1
C=N[C@H](C)[C@H](C)NC>>C.C=NC(C)/C=N/C  +13 ± 1
C=N[C@H](C)[C@H](C)NC>>C/C=N\C.C=NCC  +20 ± 1
CC[C@H]1S[C@@H]1P.O=C1CN=CN1>>CC[C@H]1S[C@@H]1P.OC1=NC=NC1  +11 ± 1
CC[C@H]1S[C@@H]1P.O=C1CN=CN1>>CC[C@H]1S[C@@H]1PO[C@@H]1CN=CN1  -9 ± 1
CC[C@H]1S[C@@H]1P.O=C1CN=CN1>>CC[C@H]1S[C@@H]1PN1CNC(=O)C1  -16 ± 1
C=CC(N)(N)S.OC/C=C/NO>>C[C@H]([C@H](/C=C\O)NO)C(N)(N)S  -26 ± 1
C=CC(N)(N)S.OC/C=C/NO>>NC(N)(S)CCN(O)/C=C/CO  -23 ± 1
C=CC(N)(N)S.OC/C=C/NO>>NC(N)(S)[C@H](CO)[C@@H]1N[C@H]1CO  -46 ± 1